Calculated reactions, lowest barriers found (gas phase, electronic energies; products apart)

# C=C(C)N(CO)C(C)(C)F

| product | barrier (kcal/mol) | reaction energy (kcal/mol) | kind |
|---|---|---|---|
| C=O.CC(C)=NC(C)(C)F | 36.4 ± 0.7 | 9.7 ± 0.7 | loss of formaldehyde |
| C=C(C)NC(C)(C)F.C=O | 42.0 ± 0.7 | 12.9 ± 0.7 | loss of formaldehyde |
| C=C(C)F.CC(C)=NCO | 57.2 ± 0.7 | 17.1 ± 0.7 |  |
| C=C(C)F.C=C(C)NCO | 77.4 ± 0.7 | 19.8 ± 0.7 |  |

# CC1=NOCC2=COC21C

| product | barrier (kcal/mol) | reaction energy (kcal/mol) | kind |
|---|---|---|---|
| CC1=NOCC(C=O)=C1C | 24.6 ± 0.7 | -35.3 ± 0.7 | ring opening |
| C=C=CO/C(C)=C(\C)N=O | 53.3 ± 0.7 | 19.8 ± 0.8 |  |
| CC1=NOC=C(C=O)C1C | 56.4 ± 0.7 | -41.3 ± 0.7 |  |
| C=C1NOCC2=COC12C | 67.1 ± 0.7 | 9.6 ± 0.7 | [1,3] hydrogen shift |
| C#CCO/N=C(/C)C(C)=O | 67.5 ± 0.7 | 1.3 ± 0.7 |  |

# C=CCCC(N)C=S

| product | barrier (kcal/mol) | reaction energy (kcal/mol) | kind |
|---|---|---|---|
| NC1CC=CCSC1 | 32.1 ± 0.6 | -17.2 ± 0.6 |  |
| C[C@@H]1CC[C@@H](C=S)N1 | 57.3 ± 0.6 | -15.0 ± 0.6 |  |
| C=CCCC=N.C=S | 69.2 ± 2.1 | 23.7 ± 0.6 |  |
| C=CC[CH-]C([NH3+])C=S | 70.6 ± 0.6 | 62.1 ± 0.6 | [1,3] hydrogen shift |